Calculated start, saddle point and product (gas phase, no zero-point energy; ±0.03 eV)

CCC(C)(C)ONC(Cl)(Cl)Cl → CCC(C)(C)ON=C(Cl)Cl.Cl (loss of hydrogen chloride)

Start (Å)
C 1.2 -2.2 1.4
C 0.1 -1.2 1.2
C 0.2 -0.3 -0.0
C 1.4 0.6 0.1
C 0.2 -1.1 -1.3
O -1.1 0.5 0.1
N -1.2 1.4 -1.0
C -1.7 2.6 -0.4
Cl -2.1 3.6 -1.8
Cl -3.3 2.4 0.4
Cl -0.6 3.4 0.7
H 2.2 -1.7 1.4
H 1.1 -2.8 2.3
H 1.3 -2.9 0.5
H -0.9 -1.7 1.1
H -0.0 -0.6 2.1
H 1.4 1.4 -0.7
H 1.4 1.1 1.0
H 2.3 0.0 -0.0
H 0.1 -0.4 -2.2
H 1.0 -1.7 -1.4
H -0.7 -1.7 -1.4
H -1.9 1.0 -1.6

Saddle point (Å), 1.48 eV above the start
C 1.4 -2.1 1.3
C 0.3 -1.1 1.3
C 0.2 -0.3 0.0
C 1.5 0.6 -0.1
C -0.1 -1.1 -1.2
O -0.9 0.6 0.4
N -1.2 1.4 -0.7
C -1.5 2.7 -0.4
Cl -1.9 3.7 -1.7
Cl -4.0 1.6 -0.4
Cl -1.1 3.4 1.0
H 2.4 -1.6 1.3
H 1.4 -2.7 2.2
H 1.4 -2.8 0.5
H -0.7 -1.7 1.3
H 0.3 -0.5 2.1
H 1.3 1.3 -0.9
H 1.7 1.1 0.8
H 2.3 -0.0 -0.4
H -0.1 -0.4 -2.1
H 0.7 -1.8 -1.4
H -1.1 -1.5 -1.1
H -2.0 1.0 -1.3

Product (Å), -0.23 eV from the start
C 1.4 -2.1 1.5
C 0.6 -0.8 1.6
C 0.1 -0.2 0.2
C 1.3 0.2 -0.7
C -0.8 -1.1 -0.5
O -0.6 1.0 0.6
N -1.1 1.7 -0.4
C -1.7 2.8 -0.0
Cl -2.3 3.8 -1.2
Cl -1.0 1.2 -3.7
Cl -1.8 3.3 1.6
H 2.3 -1.9 0.9
H 1.6 -2.4 2.5
H 0.8 -2.9 0.9
H -0.3 -1.0 2.1
H 1.1 -0.0 2.1
H 1.0 0.7 -1.6
H 2.0 0.8 -0.1
H 1.9 -0.7 -1.0
H -1.2 -0.6 -1.4
H -0.4 -2.0 -0.8
H -1.7 -1.3 0.1
H -1.0 1.4 -2.4

Bond lengths, start to saddle to product (Å; atoms in order): N7-H23 1.02, 1.04, 2.03; C8-Cl10 1.79, 2.73, 4.03; Cl10-H23 2.83, 2.31, 1.29


CSC(C)CCN → C=CC(C)SC.N (loss of ammonia)

Start (Å)
C -0.0 -0.5 -3.0
S 0.2 -1.2 -1.4
C 0.6 0.3 -0.4
C -0.6 1.3 -0.3
C 1.1 -0.2 1.0
C 0.0 -0.8 1.9
N -0.7 0.2 2.7
H -0.9 0.1 -3.1
H -0.1 -1.3 -3.7
H 0.8 0.1 -3.2
H 1.4 0.7 -0.9
H -0.3 2.1 0.3
H -0.8 1.7 -1.3
H -1.5 0.8 -0.0
H 1.9 -0.9 0.8
H 1.5 0.7 1.5
H -0.6 -1.5 1.3
H 0.5 -1.5 2.6
H -1.3 -0.3 3.4
H -1.4 0.6 2.1

Saddle point (Å), 2.90 eV above the start
C 0.2 -0.6 -3.1
S 0.3 -1.3 -1.5
C 0.6 0.2 -0.4
C -0.5 1.2 -0.5
C 0.9 -0.2 1.0
C -0.2 -0.9 1.8
N -0.5 0.3 2.7
H -0.7 -0.0 -3.3
H 0.2 -1.4 -3.8
H 1.0 0.1 -3.3
H 1.5 0.7 -0.8
H -0.3 2.1 0.1
H -0.7 1.5 -1.5
H -1.5 0.7 -0.1
H 1.8 -0.8 1.0
H 0.4 0.8 2.3
H -1.1 -1.1 1.2
H 0.1 -1.7 2.4
H -0.5 0.0 3.7
H -1.4 0.8 2.5

Product (Å), +0.47 eV from the start
C -0.0 -0.9 -3.4
S 0.2 -1.7 -1.8
C 0.8 -0.3 -0.8
C -0.3 0.7 -0.5
C 1.4 -0.9 0.4
C 1.0 -0.6 1.7
N -1.6 1.4 3.3
H -0.9 -0.2 -3.4
H -0.3 -1.7 -4.1
H 0.9 -0.4 -3.7
H 1.6 0.1 -1.4
H 0.1 1.5 0.0
H -0.7 1.1 -1.5
H -1.2 0.3 0.0
H 2.2 -1.6 0.3
H -1.0 2.2 3.7
H 0.2 0.1 1.9
H 1.5 -1.1 2.5
H -1.5 0.7 3.9
H -2.5 1.8 3.2

Changing bonds at start, saddle and product (Å; atoms numbered as listed): C5-H16 1.09, 1.73, 5.10; C6-N7 1.47, 1.55, 3.64; N7-H16 2.54, 1.15, 1.01